Calculated reactions, lowest barriers found (gas phase, no zero-point energy; relative to separate molecules; machine-learned potential, ±0.7 kcal/mol)

Start: NC1=CCOC1.O=C=CC(=S)Cl

| product | barrier (kcal/mol) | reaction energy (kcal/mol) | kind |
|---|---|---|---|
| [NH2+]=C1COCC1C(=O)/C=C(/[S-])Cl | 3.4 | -3.3 | addition |
| N=C1COC[C@H]1[C@](S)(Cl)C=C=O | 12.0 | -14.4 | addition |
| NC1=COCC1C(=O)CC(=S)Cl | 27.4 | -21.6 | addition |
| O=C=CC(S)(Cl)NC1=CCOC1 | 31.2 | -5.8 | addition |

Start: CC[C@H](C)[C@@H]1O[Si@H]1C(C)=O

| product | barrier (kcal/mol) | reaction energy (kcal/mol) | kind |
|---|---|---|---|
| CCC(C)CO[Si]1=C(C)O1 | 31.6 | -3.6 |  |
| CC/C(C)=C/[SiH](O)C(C)=O | 41.8 | -35.5 |  |
| CC[C@H](C)[C@@H]1[OH+]/[Si]1=C(/C)[O-] | 55.9 | 20.5 | [1,2] hydrogen shift |
| C=C(O)[Si@@H]1O[C@H]1[C@@H](C)CC | 67.8 | 4.7 | [1,3] hydrogen shift |

Start: NC1CCC(=S)P1S

| product | barrier (kcal/mol) | reaction energy (kcal/mol) | kind |
|---|---|---|---|
| N/C=C/C/C(S)=P\S | 43.7 | 16.3 |  |
| SP1[C@H]2CC[C@]1(S)N2 | 56.2 | 10.6 |  |
| NCCCC1=[S+]P1[S-] | 57.8 | 13.5 |  |
| NC1CC=C(S)P1S | 60.3 | 0.5 | [1,3] hydrogen shift |
| NP1C(=S)CCC1S | 60.5 | -1.1 |  |
| CCC(=S)P(S)C=N | 105.0 | 13.1 |  |